Computed reactions, easiest found (gas phase, no zero-point energy; products apart; machine-learned potential)

C=C1SCCCC1NF
1. C=C1SCCCC1=N.F; barrier 48.1 ± 0.6 kcal/mol, reaction energy -37.9 ± 0.6 kcal/mol
2. C=C1SCCCC1(N)F; barrier 49.5 ± 0.6 kcal/mol, reaction energy -53.6 ± 0.6 kcal/mol
3. C[C@]12SCCC[C@H]1N2F; barrier 58.0 ± 0.6 kcal/mol, reaction energy 6.5 ± 0.6 kcal/mol
4. C=CCC(NF)C(C)=S; barrier 60.6 ± 0.6 kcal/mol, reaction energy 15.0 ± 0.7 kcal/mol
5. C=C1NC(F)CCCS1; barrier 61.3 ± 0.6 kcal/mol, reaction energy -44.4 ± 0.6 kcal/mol
6. C=CCC(NF)C(=C)S; barrier 79.1 ± 2.1 kcal/mol, reaction energy 19.8 ± 0.6 kcal/mol
7. C=C(/C=N\F)SCCC; barrier 100.6 ± 0.6 kcal/mol, reaction energy 10.8 ± 0.6 kcal/mol

---

S=NOC(=S)CS
1. O=C(CS)SN=S; barrier 4.3 ± 0.5 kcal/mol, reaction energy -32.8 ± 2.1 kcal/mol
2. O=NSC(=S)CS; barrier 19.5 ± 0.5 kcal/mol, reaction energy -9.7 ± 0.5 kcal/mol
3. OC(=S)CSN=S; barrier 20.9 ± 2.1 kcal/mol, reaction energy -34.5 ± 2.1 kcal/mol
4. S=NOC1(S)CS1; barrier 37.4 ± 0.5 kcal/mol, reaction energy 7.2 ± 0.5 kcal/mol

---

CC(=N)/C=C(\C)[SiH3]
1. C=C([SiH3])/C=C(/C)N; barrier 29.5 ± 0.5 kcal/mol, reaction energy 0.3 ± 0.5 kcal/mol
2. CC(=[SiH2])/C=C(/C)N; barrier 62.2 ± 0.5 kcal/mol, reaction energy 19.0 ± 0.5 kcal/mol
3. CC(=N)/C=C\C[SiH3]; barrier 64.7 ± 0.6 kcal/mol, reaction energy -1.5 ± 0.5 kcal/mol
4. C.C=C([SiH3])C=C=N; barrier 85.3 ± 0.5 kcal/mol, reaction energy 28.0 ± 0.5 kcal/mol